Calculated relative energies of isomers, kcal/mol (gas phase, electronic energies; best shapes found; machine-learned potential)

O=C1CCCO/C(Cl)=N\O1  0.0
O=CCC/C(O)=C(/Cl)N=O  15.1 ± 0.7
O=NC1(Cl)OCCCC1=O  17.7 ± 0.7
O=NC(=O)C(=O)CCCCl  20.4 ± 2.1
O=NC1(Cl)OCCC=C1O  22.2 ± 0.7
O=C=CCCO/C(Cl)=N\O  23.2 ± 0.7
C=CCC(=O)C(O)(Cl)N=O  24.8 ± 0.7
C=COC(Cl)(N=O)C(=C)O  46.5 ± 0.7
O=[N+]=C(Cl)C(=O)CCC[O-]  70.2 ± 2.1

OCCCC(O)Cl  0.0
OCCC(Cl)CO  2.6 ± 0.5
OCC(CO)CCl  4.6 ± 0.5

C=NC1=C(N)COC1(O)OC  0.0
COC(=O)C1=NCC1(N)CO  3.1 ± 0.8
CO/C(O)=C1/NCC1(N)C=O  27.1 ± 0.8
CO[C@@]1(O)OC[C@]2(N)CN=C21  30.3 ± 0.8
CO/C(O)=C1/N=CC1(N)CO  34.8 ± 0.8

CNC(C=N)(OCO)SN  0.0
CNC1(SN)CNOCO1  24.4 ± 0.7
C/N=C(\CNOCO)SN  28.3 ± 0.7

C#CCCCl  0.0
CC=C=CCl  0.8 ± 0.3
C#CC(C)Cl  1.4 ± 0.3
CC1C=C1Cl  21.0 ± 0.3

CC1CSC(=N)N1N  0.0
N=C1CC(NN)CS1  10.7 ± 0.6
CC(CSC#N)NN  17.9 ± 0.6

N#CCc1cccs1  0.0
C1=NCc2sccc21  6.0 ± 0.6
C=C1C=CC(C#N)S1  18.3 ± 0.6
C=C1SC=CC1C#N  21.1 ± 0.6
[C-]#[N+]Cc1cccs1  23.7 ± 0.6
c1csc(C2=NC2)c1  35.8 ± 0.6
C1=NC1c1cccs1  41.0 ± 0.6

CC(C)CC(Cl)CCO  0.0
CC(C)CC(CO)CCl  3.6 ± 0.6
CC(C)C(CCl)CCO  5.7 ± 0.6

CC1(O)CC=C=C(F)O1  0.0
CC(=O)CC(O)C#CF  0.8 ± 0.6
C[C@@]1(O)C[C@@H](C#CF)O1  14.5 ± 0.6

CC(=O)CCOCO  0.0
OC1CCOCOC1  5.7 ± 0.3
C=C(O)CCOCO  11.7 ± 0.3